Computed reactant, transition state and product (gas phase, no zero-point energy; ±0.6 kcal/mol)

CSC1(C)NC=C1C → CS/C(C)=C(\C)C=N (ring opening)

Reactant (Å):
C -0.16 0.77 2.67
S -0.89 -0.31 1.43
C 0.11 0.12 -0.01
C -0.05 1.55 -0.47
N 1.55 -0.30 0.16
C 1.32 -1.20 -0.93
C 0.01 -0.96 -1.07
C -1.15 -1.54 -1.79
H 0.92 0.62 2.67
H -0.40 1.82 2.49
H -0.56 0.47 3.63
H -1.09 1.75 -0.71
H 0.26 2.25 0.31
H 0.56 1.72 -1.35
H 2.20 0.46 -0.06
H 2.04 -1.88 -1.36
H -1.88 -1.95 -1.08
H -0.83 -2.34 -2.45
H -1.67 -0.79 -2.38

Transition state (Å), 25.5 kcal/mol above it:
C -0.95 1.27 2.36
S -0.93 -0.27 1.42
C 0.11 0.04 0.07
C 0.50 1.46 -0.22
N 2.04 -0.72 -0.07
C 1.39 -1.23 -1.15
C 0.05 -0.98 -0.97
C -1.16 -1.71 -1.46
H 0.04 1.51 2.74
H -1.34 2.10 1.77
H -1.62 1.10 3.20
H -0.41 2.05 -0.41
H 1.03 1.92 0.61
H 1.12 1.49 -1.11
H 2.95 -0.32 -0.31
H 1.88 -1.72 -1.98
H -1.55 -2.39 -0.71
H -0.89 -2.31 -2.33
H -1.96 -1.03 -1.75

Product (Å), at -15.7 kcal/mol:
C -1.78 1.55 1.87
S -1.60 -0.01 0.98
C -0.06 0.15 0.14
C 0.77 1.36 0.40
N 2.60 -0.35 -1.18
C 1.51 -0.95 -1.46
C 0.26 -0.87 -0.70
C -0.70 -2.01 -0.91
H -0.95 1.73 2.54
H -1.91 2.38 1.19
H -2.69 1.42 2.46
H 0.17 2.27 0.33
H 1.19 1.33 1.41
H 1.60 1.41 -0.29
H 3.31 -0.58 -1.88
H 1.45 -1.63 -2.32
H -0.79 -2.62 -0.01
H -0.35 -2.67 -1.71
H -1.70 -1.66 -1.16

Bond lengths, start to saddle to product (Å; atoms in order): C3–N5 1.51, 2.07, 3.02


O=C=C(F)C(=S)CO → O=C1SC(CO)=C1F (ring closure (ring of 4))

Reactant (Å):
O 2.24 -1.62 -2.26
C 1.36 -1.30 -1.61
C 0.29 -0.97 -0.85
F -0.77 -1.80 -0.88
C 0.31 0.21 -0.06
S 1.63 1.19 -0.06
C -0.93 0.48 0.75
O -0.86 1.65 1.51
H -1.10 -0.38 1.40
H -1.78 0.53 0.06
H 0.01 2.04 1.35

Transition state (Å), 1.9 kcal/mol above it:
O 2.29 -1.50 -2.20
C 1.46 -1.09 -1.51
C 0.25 -1.01 -0.86
F -0.70 -1.94 -1.01
C 0.20 0.12 -0.07
S 1.63 1.00 -0.20
C -0.97 0.50 0.78
O -0.81 1.69 1.50
H -1.17 -0.34 1.46
H -1.85 0.58 0.12
H 0.08 2.02 1.33

Product (Å), at -6.4 kcal/mol:
O 2.35 -1.25 -2.19
C 1.57 -0.71 -1.49
C 0.34 -1.07 -0.75
F -0.26 -2.24 -0.67
C 0.02 0.13 -0.23
S 1.41 1.06 -0.91
C -1.07 0.64 0.64
O -0.59 1.47 1.67
H -1.64 -0.21 1.03
H -1.74 1.25 0.04
H 0.02 0.97 2.21

Bond lengths, start to saddle to product (Å; atoms in order): C2–S6 2.94, 2.47, 1.87


C=C1N=C(N=N)CCN1C → C=C1[N-]C(N=N)=CC[NH+]1C (hydrogen shift)

Reactant (Å):
C 1.46 0.13 2.14
C 0.79 -0.02 0.98
N 1.55 0.09 -0.19
C 0.96 0.04 -1.32
N 1.85 0.10 -2.44
N 1.26 -0.05 -3.53
C -0.52 -0.09 -1.53
C -1.22 0.31 -0.25
N -0.57 -0.34 0.87
C -1.32 -0.30 2.11
H 0.98 0.10 3.11
H 2.52 0.29 2.09
H 1.98 0.00 -4.25
H -0.83 0.54 -2.37
H -0.76 -1.12 -1.80
H -2.26 -0.01 -0.27
H -1.21 1.41 -0.14
H -2.35 -0.59 1.89
H -1.33 0.69 2.57
H -0.91 -1.02 2.81

Transition state (Å), 59.7 kcal/mol above it:
C 1.42 0.07 2.11
C 0.84 0.10 0.90
N 1.55 0.35 -0.26
C 0.89 0.25 -1.38
N 1.76 0.24 -2.53
N 1.22 -0.27 -3.54
C -0.53 0.13 -1.49
C -1.17 0.72 -0.27
N -0.56 -0.25 0.70
C -1.33 -0.60 1.89
H 0.87 -0.11 3.02
H 2.48 0.24 2.17
H 1.93 -0.22 -4.28
H -0.99 0.18 -2.47
H -0.54 -0.92 -0.39
H -2.25 0.58 -0.25
H -0.90 1.74 0.00
H -2.33 -0.88 1.57
H -1.39 0.25 2.57
H -0.86 -1.44 2.39

Product (Å), at 39.0 kcal/mol:
C 1.43 0.01 2.08
C 0.93 0.02 0.83
N 1.58 0.24 -0.32
C 0.88 0.31 -1.47
N 1.72 0.30 -2.63
N 1.26 -0.36 -3.58
C -0.47 0.47 -1.59
C -1.19 0.61 -0.30
N -0.56 -0.36 0.67
C -1.34 -0.49 1.91
H 0.85 -0.19 2.96
H 2.48 0.24 2.19
H 1.93 -0.25 -4.35
H -0.98 0.50 -2.53
H -0.54 -1.26 0.18
H -2.24 0.36 -0.37
H -1.07 1.58 0.18
H -2.36 -0.75 1.64
H -1.32 0.47 2.43
H -0.91 -1.26 2.54

Changing bonds at start, saddle and product (Å; atoms numbered as listed): C7–H15 1.09, 1.53, 2.47; N9–H15 2.79, 1.28, 1.02